Calculated relative energies of isomers, kcal/mol (gas phase, no zero-point energy; best shapes found)

CN1CCNC(=O)C1  0
C=CN(C)CC(N)=O  8 ± 1
C=CN(C)CC(=N)O  21 ± 1
CN1CCOC(=N)C1  22 ± 1
C=CN(C)/C=C(\N)O  31 ± 1
C=C(N)OC/C=N\C  38 ± 1

CC1=NN=C(F)CN1  0
CC1NC=NN=C1F  3 ± 1
CC1N=CC(F)=NN1  6 ± 1
CC1N=NC(F)=CN1  16 ± 1
C/C=N\N=C(\F)C=N  17 ± 1
C[C-]1N=NC(F)C=[NH+]1  21 ± 1
C/C=[NH+]\C=C(\F)N=[N-]  65 ± 1

CC[C@@]1(N)CCCO[C@H]1C  0
CCC(N)(CC)CCC=O  3 ± 1
CCCOC(C)C(=N)CC  13 ± 1
C=CC[C@](N)(CC)[C@H](C)O  14 ± 1
CCOCCCC(=N)CC  15 ± 1
C=CC(N)(CC)CCCO  18 ± 1

C=CN(C)CCC(=O)O  0
CN1CCOC(=O)CC1  0
CN1CCC(=O)C1CO  4 ± 1
COC1(O)CC=NCC1  8 ± 1
C=CN(C)CC=C(O)O  24 ± 1

CCS/C(F)=C(\C)C=O  0
C/C(=C/O)[C@@]1(F)S[C@H]1C  4 ± 1
CCSC1(F)OC=C1C  24 ± 1

C=CC1=C[C@H](O)[C@H](C#N)C1  0
C=CC(=C)C1N=C1/C=C/O  50 ± 2
C=CC(=C)[C@@H]1N=C=C[C@H]1O  89 ± 2